Reactions found by calculation (electronic energies, gas phase; from a machine-learned potential, ±0.7 kcal/mol)

reactant: C/[N:1]=C/C1=C([SH:2])PCNC1
product: C[NH:1]/C=C1/CNCPC1=[S:2]
bonds: broken S2–H3; formed N1–H3
barrier: 4 kcal/mol
reaction energy: -6 kcal/mol

reactant: C/N=C/C1=C(S)[PH:1]C[NH:2]C1
product: C/N=C/C1=C(S)[P-:1]C[NH2+:2]C1
bonds: broken P1–H3; formed N2–H3
barrier: 40 kcal/mol
reaction energy: 23 kcal/mol

reactant: C/N=C/[C:1]1=C(S)[PH:2][CH2:3][NH:4]C1
product: C/N=C/[CH:1](C[N:4]=[CH2:3])C(S)=[PH:2]
bonds: broken P2–C3, N4–H5; formed C1–H5
barrier: 64 kcal/mol
reaction energy: 23 kcal/mol